Calculated start, saddle point and product (gas phase, electronic energies; ±0.6 kcal/mol)

CSCC(=C=C=C(C)Cl)CP → CSCC1(C=C=C(C)Cl)CP1

23
reactant, positions in Å
C 1.882 1.014 -2.217
S 2.590 -0.631 -2.041
C 1.093 -1.527 -1.543
C 0.626 -1.138 -0.168
C -0.437 -0.364 -0.028
C -1.458 0.378 0.069
C -2.514 1.152 0.216
C -3.060 1.646 1.514
Cl -3.392 1.673 -1.194
C 1.448 -1.641 0.988
P 1.036 -1.088 2.702
H 2.688 1.673 -2.529
H 1.473 1.368 -1.273
H 1.104 1.014 -2.978
H 1.372 -2.582 -1.562
H 0.316 -1.358 -2.286
H -3.104 2.735 1.515
H -4.071 1.270 1.666
H -2.426 1.309 2.332
H 2.494 -1.378 0.806
H 1.418 -2.735 0.992
H -0.359 -1.310 2.637
H 0.910 0.291 2.420

23
transition state, 34.2 kcal/mol above the reactant
C 1.768 0.934 -2.187
S 2.274 -0.792 -2.152
C 0.807 -1.505 -1.355
C 0.674 -1.066 0.067
C -0.239 -0.172 0.495
C -1.254 0.495 -0.164
C -2.301 1.270 0.022
C -2.865 1.691 1.343
Cl -3.161 1.892 -1.364
C 1.647 -1.576 1.092
P 1.102 -1.076 2.790
H 2.579 1.488 -2.656
H 1.610 1.316 -1.180
H 0.860 1.057 -2.774
H 0.955 -2.583 -1.407
H -0.077 -1.243 -1.934
H -2.868 2.777 1.419
H -3.894 1.343 1.440
H -2.271 1.276 2.156
H 2.644 -1.176 0.899
H 1.728 -2.666 1.031
H 0.002 -1.968 2.834
H -0.091 0.062 1.623

23
product, -7.3 kcal/mol relative to the reactant
C 0.966 0.128 -2.373
S 1.114 -1.597 -1.885
C 0.272 -1.595 -0.283
C 0.918 -0.740 0.791
C 0.374 0.629 0.981
C -0.732 1.100 0.457
C -1.847 1.590 -0.011
C -3.193 1.496 0.632
Cl -1.840 2.458 -1.534
C 2.383 -0.896 1.042
P 1.371 -1.527 2.455
H 1.461 0.215 -3.338
H 1.461 0.786 -1.661
H -0.076 0.419 -2.477
H 0.270 -2.645 0.001
H -0.767 -1.288 -0.416
H -3.582 2.494 0.831
H -3.894 0.989 -0.029
H -3.119 0.946 1.567
H 2.947 0.005 1.249
H 2.901 -1.615 0.423
H 1.299 -2.855 1.976
H 0.942 1.280 1.641

Changing bonds at start, saddle and product (Å; atoms numbered as listed): P11–H23 1.41, 2.02, 2.95; C4–P11 2.90, 2.76, 1.90; C5–H23 2.87, 1.16, 1.09


CS(=O)(=O)C1C=CC1 → C=C/C=C\S(C)(=O)=O (ring opening)

16
reactant, positions in Å
C 0.395 0.700 1.327
C 1.420 1.494 0.995
C 1.038 1.589 -0.465
C -0.165 0.669 -0.076
S -0.107 -0.889 -0.930
C -1.270 -1.881 -0.044
O -0.616 -0.676 -2.255
O 1.192 -1.466 -0.747
H 0.063 0.240 2.246
H 2.233 1.925 1.558
H 1.739 1.141 -1.166
H 0.733 2.572 -0.820
H -1.157 1.088 -0.239
H -1.252 -2.857 -0.523
H -2.258 -1.437 -0.126
H -0.951 -1.966 0.992

16
transition state, 34.6 kcal/mol above the reactant
C -1.613 -0.325 -0.220
C -1.231 -1.541 -0.724
C -0.286 -2.066 0.201
C -0.566 0.041 0.669
S 1.070 0.372 0.095
C 1.018 2.127 -0.144
O 1.311 -0.213 -1.192
O 1.970 0.115 1.181
H -2.511 0.247 -0.411
H -1.499 -1.996 -1.666
H -0.591 -2.185 1.230
H 0.567 -2.659 -0.110
H -0.730 0.610 1.583
H 0.297 2.357 -0.922
H 0.762 2.611 0.794
H 2.019 2.416 -0.455

16
product, -1.8 kcal/mol relative to the reactant
C -1.562 -0.542 0.001
C -1.179 -1.800 -0.636
C -0.111 -2.526 -0.299
C -0.784 0.465 0.419
S 0.960 0.609 0.238
C 1.141 2.360 0.093
O 1.398 0.023 -0.992
O 1.570 0.206 1.473
H -2.626 -0.410 0.170
H -1.866 -2.176 -1.384
H 0.569 -2.213 0.481
H 0.098 -3.461 -0.798
H -1.217 1.304 0.946
H 0.616 2.703 -0.793
H 0.770 2.839 0.994
H 2.211 2.529 -0.009

Changing bonds at start, saddle and product (Å; atoms numbered as listed): C3–C4 1.56, 2.18, 3.15


C1=CC(C2CC2)C1 → C=C/C=C/C1CC1 (ring opening)

17
reactant, positions in Å
C -1.762 -0.233 0.647
C -2.113 -1.228 -0.180
C -0.688 -1.573 -0.556
C -0.274 -0.408 0.407
C 0.454 0.738 -0.227
C 1.955 0.726 -0.263
C 1.228 1.698 0.630
H -2.321 0.458 1.262
H -3.064 -1.645 -0.477
H -0.417 -1.394 -1.596
H -0.345 -2.563 -0.260
H 0.281 -0.757 1.283
H -0.044 1.162 -1.091
H 2.450 1.117 -1.139
H 2.454 -0.108 0.208
H 1.236 2.742 0.354
H 1.248 1.508 1.693

17
transition state, 31.7 kcal/mol above the reactant
C -0.983 -1.409 0.493
C -2.177 -1.270 -0.161
C -2.113 0.025 -0.760
C -0.124 -0.440 -0.120
C 0.883 0.350 0.607
C 2.344 0.197 0.223
C 1.609 1.448 -0.131
H -0.725 -2.032 1.341
H -2.973 -1.994 -0.284
H -2.555 0.247 -1.729
H -2.014 0.878 -0.107
H 0.074 -0.572 -1.176
H 0.682 0.530 1.655
H 3.071 0.238 1.018
H 2.565 -0.504 -0.569
H 1.843 2.348 0.416
H 1.330 1.595 -1.164

17
product, -10.2 kcal/mol relative to the reactant
C -1.144 -0.709 0.455
C -2.299 -1.054 -0.377
C -2.697 -0.367 -1.453
C -0.008 -0.173 -0.012
C 1.139 0.208 0.824
C 2.536 0.020 0.281
C 1.970 1.400 0.413
H -1.219 -0.929 1.516
H -2.869 -1.925 -0.075
H -3.544 -0.692 -2.040
H -2.191 0.539 -1.760
H 0.095 -0.006 -1.080
H 1.011 0.057 1.887
H 3.303 -0.282 0.977
H 2.625 -0.399 -0.710
H 2.353 2.035 1.196
H 1.673 1.914 -0.489

Changing bonds at start, saddle and product (Å; atoms numbered as listed): C3–C4 1.57, 2.14, 3.06